Calculated start, saddle point and product (electronic energies, gas phase; ±3 kJ/mol)

CP(C)CC(=O)C(=O)CC=O → CP(C)CC1(O)OC=CC1=O

Reactant (Å):
C 1.1 -0.1 -0.6
C -0.4 -0.2 -0.9
O -0.9 0.1 -2.0
C -1.3 -0.9 0.1
O -0.9 -1.1 1.2
C -2.7 -1.3 -0.4
P 1.4 1.7 -0.1
C 0.5 1.8 1.5
C 3.1 1.4 0.5
C -2.5 -2.5 -1.4
O -1.5 -3.1 -1.6
H 1.3 -0.7 0.2
H 1.7 -0.3 -1.5
H -3.1 -0.5 -1.0
H -3.3 -1.6 0.4
H 0.7 0.9 2.1
H -0.5 1.9 1.3
H 0.9 2.7 2.0
H 3.8 1.2 -0.3
H 3.2 0.6 1.3
H 3.5 2.3 1.0
H -3.4 -2.8 -1.9

Transition state (Å), 164 kJ/mol above it:
C 0.9 -0.2 -0.5
C -0.6 -0.3 -0.7
O -1.2 0.3 -1.6
C -1.5 -0.9 0.4
O -1.2 -0.8 1.6
C -2.7 -1.4 -0.3
P 1.4 1.6 -0.2
C 0.6 1.8 1.5
C 3.1 1.2 0.4
C -2.3 -2.4 -1.4
O -1.2 -2.6 -1.7
H 1.2 -0.8 0.3
H 1.4 -0.4 -1.5
H -2.2 -0.2 -1.3
H -3.6 -1.5 0.2
H 0.8 1.0 2.1
H -0.5 2.0 1.3
H 1.0 2.8 1.9
H 3.7 0.9 -0.5
H 3.1 0.5 1.2
H 3.6 2.1 0.7
H -3.1 -2.9 -1.8

Product (Å), at -11 kJ/mol:
C 0.5 -0.3 -0.6
C -0.9 -0.3 -1.1
O -1.1 0.6 -2.1
C -1.9 -0.1 0.0
O -2.1 0.9 0.6
C -2.7 -1.4 0.1
P 1.1 1.3 0.1
C 0.8 1.1 1.9
C 2.9 1.0 0.1
C -2.2 -2.2 -0.9
O -1.2 -1.6 -1.6
H 0.7 -1.1 0.1
H 1.2 -0.5 -1.4
H -1.0 1.5 -1.7
H -3.5 -1.6 0.7
H 1.2 0.1 2.3
H -0.2 1.2 2.1
H 1.4 1.8 2.5
H 3.3 1.0 -1.0
H 3.2 -0.0 0.5
H 3.4 1.7 0.6
H -2.4 -3.2 -1.2

Bond lengths, start to saddle to product (Å; atoms in order): C6–H14 1.09, 1.59, 3.78; C2–O11 3.08, 2.57, 1.44; O3–H14 2.57, 1.15, 0.97